Computed activation energies (electronic energies, gas phase; closed-shell steps only; machine-learned potential)

reaction, barrier (kJ/mol)
C[C@H]1O[C@@H]2N[C@@]1(Br)SC2=O -> C[C@H]1O[C@@H](C(=O)S)N=C1Br | 144 ± 3
C[C@H]1O[C@@H]2N[C@@]1(Br)SC2=O -> CC1OC2N[C-]1[S+](Br)C2=O | 295 ± 9
C[C@H]1O[C@@H]2N[C@@]1(Br)SC2=O -> C=C[C@@]1(Br)N[C@@H](O)C(=O)S1 | 296 ± 3
C[C@H]1O[C@@H]2N[C@@]1(Br)SC2=O -> C[C@H]1OC2=C(O)S[C@]1(Br)N2 | 336 ± 3
C[C@H]1O[C@@H]2N[C@@]1(Br)SC2=O -> C[C@H]1O[C@@H]2N3[C@]2(O)S[C@@]13Br | 360 ± 3
C=C=C(C=C)C1=CC1 -> C#CC(C=C)=C1CC1 | 196 ± 1
C=C=C(C=C)C1=CC1 -> C#C/C(=C\C)C1=CC1 | 202 ± 1
C=C=C(C=C)C1=CC1 -> C=C=C1C(C)C12C=C2 | 274 ± 2
C=C(O)C(C)([C@H](C)N)[C@H](C)N -> C/C(O)=C(/C)C(C)N.C=CN | 248 ± 3
C=C(O)C(C)([C@H](C)N)[C@H](C)N -> C[C@H](N)[C@]1(C)[C@H](C)N[C@]1(C)O | 307 ± 3
C=C(O)C(C)([C@H](C)N)[C@H](C)N -> C=C[C@@](C)(C(=C)O)[C@H](C)N.N | 322 ± 3
CC1O/C1=C\C#N -> C[C@H]1C(=O)[C@@H]1C#N | 116 ± 9
CC1O/C1=C\C#N -> C=C/C(O)=C/C#N | 210 ± 2
CC1O/C1=C\C#N -> CC(=O)/C=C/C#N | 283 ± 9
CC1O/C1=C\C#N -> CC(=O)/C=C\C#N | 311 ± 9
CCC(Br)/C(F)=C/SC -> C=C.CSC/C(F)=C/Br | 273 ± 3
CONC(C)(ON)C1CC1 -> CO/N=C(\C)C1CC1.NO | 214 ± 3
CONC(C)(ON)C1CC1 -> C=CCC(C)(NOC)ON | 303 ± 9
CONC(C)(ON)C1CC1 -> CNC(OC)(ON)C1CC1 | 356 ± 3
CONC(C)(ON)C1CC1 -> COCC[C@H]1N[C@@]1(C)ON | 392 ± 9
CC1=C(C)C1C=O -> Cc1ccoc1C | 172 ± 1
CC1=C(C)C1C=O -> CC1=CC1C.[C-]#[O+] | 226 ± 1
CC1=C(C)C1C=O -> C=C=C(C)/C=C/O | 227 ± 1
CC1=C(C)C1C=O -> C=C1[C@H]2[C@@H](O)[C@]12C | 239 ± 1
CC1=C(C)C1C=O -> CC1=C(C)C1=CO | 321 ± 1
ON1CN=C1C(Cl)=C=S -> C=N/C(=N/O)C(Cl)=C=S | 79 ± 3
ON1CN=C1C(Cl)=C=S -> SC1=C(Cl)C2=NCN2O1 | 185 ± 3
ON1CN=C1C(Cl)=C=S -> C=N/C(=N\O)C(Cl)=C=S | 196 ± 3
ON1CN=C1C(Cl)=C=S -> C=NO.N#CC(Cl)=C=S | 203 ± 3
ON1CN=C1C(Cl)=C=S -> O=[N+]1CN=C1/C(Cl)=C/[S-] | 212 ± 9